Calculated reactions, lowest barriers found (gas phase, electronic energies; products apart, ions in contact; closed-shell steps only)

reaction, reaction energy, barrier (kJ/mol)
[O-]/[O+]=C/CF>>FCC1OO1,-117 ± 2,70 ± 2
CC=C=CCCC(C)CC>>C#CCC.C=CC(C)CC,102 ± 2,243 ± 2
CC=C=CCCC(C)CC>>C/C=C/[C@H]1CC[C@@H](CC)C1,-114 ± 2,259 ± 9
CC=C=CCCC(C)CC>>C/C=C/C.CC=C=CCC,87 ± 2,396 ± 9
CC=C=CCCC(C)CC>>CCC1=CC[C@H]1[C@@H](C)CC,-27 ± 2,402 ± 2
O/C(CCl)=[O+]\CCF>>C=CF.OC(=[OH+])CCl,48 ± 2,183 ± 2
O/C(CCl)=[O+]\CCF>>O=C(CCl)[OH+]CCF,84 ± 2,193 ± 2
O/C(CCl)=[O+]\CCF>>C/C=[O+]/C(O)(F)CCl,24 ± 2,227 ± 2
O/C(CCl)=[O+]\CCF>>OC([CH+]Cl)OCCF,239 ± 2,255 ± 2
O/C(CCl)=[O+]\CCF>>CCl.O=C=[O+]CCF,130 ± 2,361 ± 2
C=C(C)OC(=O)S>>C=C(C)OC(O)=S,24 ± 2,147 ± 2
C=C(C)OC(=O)S>>C=C(C)O.O=C=S,-26 ± 2,163 ± 2
C=C(C)OC(=O)S>>C#CC.O=C(O)S,113 ± 2,231 ± 2
C=C(C)OC(=O)S>>CC(=O)CC(=O)S,-34 ± 2,232 ± 2
C=C(C)OC(=O)S>>C=C=C.O=C(O)S,119 ± 2,245 ± 2